Lowest calculated barriers found (electronic energies, gas phase; products apart; closed-shell steps only; machine-learned potential)

**CC1=CCC(=C=O)[C@@]12N[C@H]2C**
  CC(=N)C1=C(C=O)CC=C1C   activation energy 160 ± 9 kJ/mol, reaction energy -113 ± 3 kJ/mol
  CC1=C(C(C)N)C(=C=O)C=C1   activation energy 252 ± 3 kJ/mol, reaction energy -97 ± 3 kJ/mol
  C=CNC1=C(C)CCC1=C=O   activation energy 259 ± 3 kJ/mol, reaction energy -42 ± 3 kJ/mol
  CCNC1=C(C)C=CC1=C=O   activation energy 294 ± 3 kJ/mol, reaction energy -70 ± 3 kJ/mol

---

**C=C(C#N)C(=O)C(F)CCC**
  C=C(C#N)C(=O)/C=C/CC.F   activation energy 259 ± 3 kJ/mol, reaction energy +28 ± 3 kJ/mol
  C=C(C#[NH+])/C([O-])=C(\F)CCC   activation energy 331 ± 9 kJ/mol, reaction energy +268 ± 9 kJ/mol